Lowest calculated barriers found (electronic energies, gas phase; relative to the pair in contact; products in contact; closed-shell steps only; from a machine-learned potential, ±0.03 eV)

Reactant: C/N=C\S(C)=O.[Br-]
Product: C/N=C\Br.CS[O-]
Barrier: 1.10 eV
Reaction energy: 0.93 eV

Reactant: C/N=C/c1ccco1.[Br-]
Product: C/N=C/C(Br)=C\C=C/[O-]
Barrier: 2.51 eV
Reaction energy: 1.23 eV

Reactant: C/N=C/c1ccco1.[Br-]
Product: C/N=c1\cccco1.[Br-]
Barrier: 2.76 eV
Reaction energy: 0.00 eV

Reactant: C/N=C/c1ccco1.[Br-]
Product: Br.C/N=C/C#C/C=C\[O-]
Barrier: 2.92 eV
Reaction energy: 2.39 eV

Reactant: C/N=C/CC(=O)O.[Br-]
Product: C/N=C/CBr.O=[C-]O
Barrier: 3.00 eV
Reaction energy: 2.90 eV

Reactant: C/N=C\c1cccs1.[Br-]
Product: C\N=C/C([S-])=C/C=C/Br
Barrier: 2.31 eV
Reaction energy: 1.56 eV

Reactant: C#CC/C=N\C.[Br-]
Product: C/N=C\Br.[CH-]=C=C
Barrier: 2.81 eV
Reaction energy: 2.68 eV

Reactant: C/N=C/S(C)=O.[Br-]
Product: C/N=C/S[O-].CBr
Barrier: 1.49 eV
Reaction energy: 1.08 eV

Reactant: C/N=C/S(C)=O.[Br-]
Product: C/N=C/SC.[O-]Br
Barrier: 2.92 eV
Reaction energy: 2.00 eV